[R]C=CO with ozone ([3+2] cycloaddition): calculated barriers against R (gas phase, no zero-point energy; relative to separate molecules; lowest routes found; machine-learned potential)

R = 2-thienyl: O/C=C/c1cccs1.O=[O+][O-] → O[C@H]1OOO[C@@H]1c1cccs1

barrier, kJ/mol
O/C=C/Oc1ccccc1.O=[O+][O-] → O[C@H]1OOO[C@@H]1Oc1ccccc1: -9 ± 2
Cc1ccc(/C=C/O)cc1.O=[O+][O-] → Cc1ccc([C@H]2OOO[C@@H]2O)cc1: -4 ± 2
O/C=C/c1cccs1.O=[O+][O-] → O[C@H]1OOO[C@@H]1c1cccs1: -1 ± 3
C/C=C/O.O=[O+][O-] → C[C@H]1OOO[C@@H]1O: -1 ± 1
O/C=C/Cc1ccccc1.O=[O+][O-] → O[C@H]1OOO[C@@H]1Cc1ccccc1: -1 ± 2
C#CC/C=C/O.O=[O+][O-] → C#CC[C@H]1OOO[C@@H]1O: 2 ± 2
CC#C/C=C/O.O=[O+][O-] → CC#C[C@H]1OOO[C@@H]1O: 2 ± 2
CC(C)(C)/C=C/O.O=[O+][O-] → CC(C)(C)[C@H]1OOO[C@@H]1O: 2 ± 2
N#Cc1ccc(/C=C/O)cc1.O=[O+][O-] → N#Cc1ccc([C@H]2OOO[C@@H]2O)cc1: 2 ± 4
O/C=C/Cl.O=[O+][O-] → O[C@H]1OOO[C@@H]1Cl: 2 ± 2
CS/C=C/O.O=[O+][O-] → CS[C@H]1OOO[C@@H]1O: 3 ± 3
O/C=C/CCl.O=[O+][O-] → O[C@H]1OOO[C@@H]1CCl: 4 ± 2
CC(=O)O/C=C/O.O=[O+][O-] → CC(=O)O[C@H]1OOO[C@@H]1O: 7 ± 2
C[Si](C)(C)/C=C/O.O=[O+][O-] → C[Si](C)(C)[C@H]1OOO[C@@H]1O: 8 ± 3
CS(=O)(=O)/C=C/O.O=[O+][O-] → CS(=O)(=O)[C@H]1OOO[C@@H]1O: 19 ± 3